Computed activation energies (electronic energies, gas phase; relative to the pair in contact; ±0.03 eV)

reaction, barrier (eV)
C[O-].N#Cc1ccco1 -> CO.N#Cc1cc[c-]o1 | 0.02
C[O-].N#Cc1ccco1 -> CO.N#Cc1c[c-]co1 | 0.13
C[O-].N#Cc1ccco1 -> CO.N#Cc1[c-]cco1 | 0.13